Lowest calculated barriers found (gas phase, no zero-point energy; products apart)

reactant: CN1C[C@@H]2C=C(F)[C@@H]21
product: CN1C=C(F)C=CC1
reaction energy: -142 ± 2 kJ/mol
barrier: 147 ± 9 kJ/mol

reactant: CN1C[C@@H]2C=C(F)[C@@H]21
product: C=NCC1C=C(F)C1
reaction energy: -55 ± 2 kJ/mol
barrier: 172 ± 2 kJ/mol

reactant: CN1C[C@@H]2C=C(F)[C@@H]21
product: C=NC.FC1=CC=C1
reaction energy: 212 ± 2 kJ/mol
barrier: 266 ± 3 kJ/mol